Loss of ammonia, calculated (gas phase, electronic energies; products apart; closed-shell steps only; machine-learned potential, ±3 kJ/mol)

barrier, reaction energy in kJ/mol
C=C1C[C@](N)(O)[C@@H](C)[C@@H]1Cl → C=C1CC(=O)[C@@H](C)[C@@H]1Cl.N: 173, +34
N/C(O)=C1\NC1P → N.O=C=C1NC1P: 176, +82
C=C/C=C(\C)NC(C)N → C=C/C=C(C)/N=C/C.N: 240, +54
CCN(N)C([SiH3])CCl → CC/N=C(\[SiH3])CCl.N: 241, -49
NCC1=C(Br)COC1N → N.NCc1cocc1Br: 269, +20
C=NC1(N)CNCN1C → C=NC1=CNCN1C.N: 269, +74
C[C@H](N)C(S)[C@H](C)N → C/C=C(\S)C(C)N.N: 284, +54
C=C(CN)C(N)CCl → C=C(/C=C\Cl)CN.N: 297, +72
CC(C)NC(N)CCN → C=CC(N)NC(C)C.N: 298, +62
C=NCC1(N)CCCP1 → C=NCC1=CCCP1.N: 306, +54
CC(N)C(C)(O)O → C=CC(C)(O)O.N: 322, +92
NC(=O)CBr → N.O=C=CBr: 328, +185